[1,2] shift of a group, calculated reaction energy and barrier (gas phase, electronic energies; closed-shell steps only; from a machine-learned potential)

(reaction energy, barrier; kcal/mol)
N#CC=N | [C-]#[N+]C=N | 17.7 ± 0.3 | 55.6 ± 0.3
CS(=O)([O-])=CC#N | CC(C#N)S(=O)[O-] | -16.1 ± 0.5 | 69.2 ± 0.6
CCP(N)N(C)O | CCP(N)(O)=NC | -53.1 ± 0.5 | 42.7 ± 2.1
CCC1=C2OCCC2(N)C1 | CCC1=[C-][O+]2CCC2(N)C1 | 47.3 ± 0.7 | 66.6 ± 2.1
CC1=NNCCC1 | [CH2-][NH+]1CCC(C)=N1 | 70.2 ± 0.5 | 89.6 ± 2.1
N=CB(O)O | [CH]NB(O)O | 19.6 ± 0.3 | 36.9 ± 0.3